Easiest reactions found, calculated (electronic energies, gas phase; relative to separate molecules; products apart, ions in contact)

# CCC(=S)N1OC1=O
  CCc1nc(=O)os1   Ea = 47 ± 9 kJ/mol   ΔE -252 ± 2 kJ/mol
  CCN=C=S.O=C=O   Ea = 49 ± 2 kJ/mol   ΔE -323 ± 2 kJ/mol
  CCC1=NS1.O=C=O   Ea = 59 ± 9 kJ/mol   ΔE -180 ± 2 kJ/mol

* * *

# C1=CC2N=C2C1.C=C=NCC
  C=C(/N=C/C)[C@@H]1CC2=N[C@H]2C1   Ea = 117 ± 3 kJ/mol   ΔE -159 ± 3 kJ/mol

* * *

# N/C([O-])=C\COc1ccccc1
  NCC=C=O.[O-]c1ccccc1   Ea = 192 ± 4 kJ/mol   ΔE +53 ± 4 kJ/mol

* * *

# CN[C@@]1(S)C[C@@H]1[C@H](C)S
  CNC(=S)CCC(C)S   Ea = 218 ± 3 kJ/mol   ΔE -125 ± 3 kJ/mol
  CNC(=S)[C@H](C)[C@H](C)S   Ea = 221 ± 3 kJ/mol   ΔE -119 ± 3 kJ/mol
  C/N=C(\S)CCC(C)S   Ea = 237 ± 3 kJ/mol   ΔE -66 ± 3 kJ/mol

* * *

# CN1CC(OCO)O1
  C=NC.O=COCO   Ea = 156 ± 9 kJ/mol   ΔE -170 ± 2 kJ/mol
  C=O.CN1CC(O)O1   Ea = 215 ± 2 kJ/mol   ΔE +68 ± 2 kJ/mol

* * *

# C#CC(C=N)(CC)CC
  C#N.C=C=C(CC)CC   Ea = 173 ± 3 kJ/mol   ΔE +23 ± 3 kJ/mol
  C=C1CCC1(C=N)CC   Ea = 372 ± 9 kJ/mol   ΔE -44 ± 3 kJ/mol
  C#C.C/C=C(/C=N)CC   Ea = 433 ± 3 kJ/mol   ΔE +86 ± 3 kJ/mol